Calculated reactions (gas phase, no zero-point energy; relative to separate molecules)

C=C(S)C/C(=C/N)CCCl
  C=C1CC(CN)(CCCl)S1   barrier 54.4 ± 2.1 kcal/mol
  C=C/C(=C\N)CC(=C)S.Cl   barrier 58.5 ± 0.7 kcal/mol
  N[C@@H]1C[C@@]2(S)C[C@@]12CCCl   barrier 60.6 ± 2.1 kcal/mol
  C=C(S)/C=C(/CN)CCCl   barrier 73.9 ± 0.7 kcal/mol
  N/C=C1/C[C@@H](S)C[C@@H](Cl)C1   barrier 106.1 ± 0.7 kcal/mol

* * *

C=C1COC1C.CS/C=C(\N)Br
  CS[C@@H](C[C@H]1CO[C@@H]1C)C(=N)Br   barrier 29.9 ± 0.8 kcal/mol
  CS[C@@H](C(=N)Br)[C@]1(C)CO[C@H]1C   barrier 30.4 ± 0.8 kcal/mol
  CSC[C@@](N)(Br)CC1=CO[C@@H]1C   barrier 43.4 ± 0.9 kcal/mol
  CS/C=C(/Br)NC[C@@H]1CO[C@@H]1C   barrier 62.4 ± 0.9 kcal/mol

* * *

C=COCC(CC)CO
  C=C(CC)CO.CC=O   barrier 51.0 ± 0.4 kcal/mol
  C=COCC(=C)CC.O   barrier 71.2 ± 0.4 kcal/mol
  CCC1COCCOC1   barrier 71.7 ± 0.4 kcal/mol
  CC[C@@H]1CC[C@@H](O)OC1   barrier 87.2 ± 2.1 kcal/mol
  C[C@@H]1[C@H](CO)CO[C@H]1C   barrier 90.6 ± 0.4 kcal/mol
  C=COCCCC.C=O   barrier 93.2 ± 0.4 kcal/mol

* * *

C[C@@]12NC=C(NO[C@H]1Br)O2
  C[C@@]12N[C@@H](O[C@H]1Br)C(=N)O2   barrier 0.3 ± 0.7 kcal/mol

* * *

C[C@@H]1C=C(CS)C[C@H]1C
  C[C@@H]1CC2(CS2)C[C@H]1C   barrier 54.8 ± 0.6 kcal/mol
  C[C@@H]1C[C@]2(CS)C[C@H]1C2   barrier 79.2 ± 2.1 kcal/mol

* * *

CC=C=C=NOC(=O)Cl
  C/C=C(/C#N)OC(=O)Cl   barrier 21.9 ± 0.7 kcal/mol
  C/C=C1N=C/1OC(=O)Cl   barrier 27.2 ± 0.6 kcal/mol

* * *

CC(=O)C(Cl)(Br)N=N
  CC(=O)/C(Cl)=N\NBr   barrier 39.9 ± 0.6 kcal/mol
  C=C=O.N/N=C(\Cl)Br   barrier 51.2 ± 0.6 kcal/mol
  CC(=O)N/N=C(\Cl)Br   barrier 57.2 ± 2.1 kcal/mol
  C[C@@]1(O)N=N[C@]1(Cl)Br   barrier 65.2 ± 0.6 kcal/mol
  C=C(O)C(Cl)(Br)N=N   barrier 72.8 ± 0.6 kcal/mol

* * *

SB1CC1
  CC[B-]#[S+]   barrier 35.1 ± 0.3 kcal/mol
  C=CBS   barrier 48.2 ± 0.3 kcal/mol